Loss of acetylene, calculated reaction energy (electronic energies, gas phase; products apart; closed-shell steps only; machine-learned potential)

(reaction energy; kJ/mol)
C#C[C@](C)(N)C(=C)[C@@](C)(O)Cl | C#C.C=C(C(C)=N)C(C)(O)Cl | 89 ± 3
C#CC(C=C)OCC | C#C.C=C=COCC | 147 ± 1
C=CC/C(=C\C)CS | C#C.C=C(CC)CS | 159 ± 2
C=C[C@H]1C=C[C@@H](O)NO1 | C#C.OC1CC=CON1 | 158 ± 3
C=CC=C=CC(C)(C)C(=O)Br | C#C.C#CCC(C)(C)C(=O)Br | 180 ± 3
C=CC(C)(O)C(=O)F | C#C.C/C(O)=C(/O)F | 261 ± 2